Isomers, calculated energies in kcal/mol (electronic energies, gas phase; best shapes found; from a machine-learned potential, ±2 kcal/mol)

C/C(CC(=O)CS)=N/S  0
CC1=[N+]([S-])CC(CS)O1  2
CC1=NSOC(CS)C1  2
C[C@]1(N=S)CC[C@H](S)O1  17
C[C@]1(N=S)C[C@H](CS)O1  34

CSSN=C(C)C  0
CS[N+]([S-])=C(C)C  24
CSC(C)(C)N=S  27